[1,4] shift of a group, calculated barrier and reaction energy (electronic energies, gas phase; closed-shell steps only; machine-learned potential, ±0.03 eV)

(barrier, reaction energy; eV)
- CP(C)C(Cl)CC[O-] → CP(C)OCC[CH-]Cl: 1.46, 0.56
- COc1ccc(C(Cl)CC[O-])cc1 → COc1ccc(OCC[CH-]Cl)cc1: 2.05, 1.54
- C[C@@](N)([O-])C[C@@H]1CO1 → CC1(N)C[CH-]OCO1: 2.55, 0.80
- CC(N)([O-])CS(C)(=O)=O → COC(C)(N)CS(=O)[O-]: 2.61, -0.16
- N=C([O-])CC1CO1 → O=C1C[CH-]OCN1: 3.04, 1.13
- Cc1ccc(C(Cl)CC[O-])cc1 → Cc1ccc(OCC[CH-]Cl)cc1: 2.03, 1.28